Isomers by computed energy, kcal/mol (gas phase, no zero-point energy; best shapes found; ±0.6 kcal/mol)

N=CCCCC(=O)F  0.0
N[C@@H]1CC[C@@H]1C(=O)F  8.2
NC1CCC=C(F)O1  10.3
N=CCC/C=C(\O)F  17.3

C=C1SCC[Si@@]1(C)[C@H](C)N  0.0
C[C@@H]1NC[C@@H]2SCC[Si@@]12C  11.6
C=C[Si@@](C)(CC=S)[C@H](C)N  15.9
C[C@H](N)[Si@]12CCS[C@@]1(C)C2  24.7
C=CSCC[Si](=C)C(C)N  51.0

CC(O)(C#[N+][O-])CF  0.0
C=C(CF)C(O)N=O  7.3
C[C@@]1(CF)O[C@H]1N=O  18.0

C=C(O)C(=C)CCl  0.0
C=C(O)/C(C)=C\Cl  0.3
C=C(C)OC(=C)Cl  11.2
CC1(CCl)CC1=O  13.1
C=C1OC1(C)CCl  19.1

CC1(CBr)CCCCN1  0.0
CCCC/N=C(/C)CBr  14.9
C=CCCC(C)(N)CBr  16.7
C=C(CBr)CCCCN  17.9
C=NC(C)(CBr)CCC  18.2
CC1([CH-]Br)CCCC[NH2+]1  57.1

C[C@@H]1C[C@H](N)[C@H](Cl)[C@H]1ON  0.0
C[C@@H]1C[C@H](N)[C@@H](ON)[C@H]1Cl  1.6
C[C@H](CC=N)C[C@H](Cl)ON  10.7
C[C@@H]1C[C@H](N)[C@H]1[C@H](Cl)ON  15.5